Computed reactant, transition state and product (gas phase, no zero-point energy; from a machine-learned potential, ±3 kJ/mol)

CC/C(=C/OC(=N)CO)NC → CCC(C=O)NC.N#CCO

Reactant (Å):
C -0.9 -0.7 3.0
C -1.3 0.3 1.9
C -0.4 0.4 0.7
C 0.7 -0.3 0.6
O 1.5 -0.2 -0.5
C 1.3 -1.0 -1.6
N 0.4 -1.9 -1.7
C 2.4 -0.9 -2.6
O 2.1 -1.6 -3.7
N -0.9 1.2 -0.3
C -1.6 2.4 0.0
H -1.6 -0.7 3.8
H -0.9 -1.7 2.6
H 0.1 -0.5 3.4
H -1.4 1.3 2.4
H -2.3 0.1 1.6
H 1.0 -1.1 1.3
H -0.3 -1.9 -0.9
H 3.3 -1.1 -2.2
H 2.4 0.2 -2.9
H 1.3 -2.2 -3.5
H -0.1 1.4 -1.0
H -2.5 2.2 0.5
H -1.0 3.1 0.7
H -1.8 3.0 -0.9

Transition state (Å), 187 kJ/mol above it:
C -0.8 -1.0 2.8
C -1.2 0.1 1.8
C -0.3 0.4 0.7
C 1.0 0.1 0.7
O 1.8 0.3 -0.4
C 1.0 -1.1 -1.6
N -0.0 -1.5 -1.2
C 2.1 -1.0 -2.6
O 2.0 -1.9 -3.7
N -0.8 1.2 -0.4
C -1.6 2.4 0.1
H -1.5 -1.1 3.6
H -0.6 -1.9 2.3
H 0.1 -0.7 3.3
H -1.4 1.0 2.4
H -2.2 -0.2 1.4
H 1.4 -0.6 1.5
H -0.3 -0.9 -0.1
H 3.1 -1.3 -2.1
H 2.2 0.0 -2.9
H 1.2 -1.8 -4.1
H -0.0 1.5 -0.9
H -2.6 2.0 0.5
H -1.1 3.0 0.8
H -1.8 3.0 -0.8

Product (Å), at 25 kJ/mol:
C -1.2 -1.1 3.0
C -1.4 0.0 2.0
C -0.7 -0.2 0.7
C 0.8 -0.0 0.9
O 1.5 0.5 0.0
C 1.2 -1.2 -2.3
N 0.3 -1.9 -2.1
C 2.4 -0.3 -2.7
O 3.0 -0.7 -3.9
N -1.3 0.5 -0.4
C -1.2 2.0 -0.2
H -1.8 -0.9 4.0
H -1.7 -2.0 2.6
H -0.2 -1.3 3.3
H -1.1 1.0 2.5
H -2.5 0.2 1.8
H 1.2 -0.4 1.8
H -0.8 -1.3 0.5
H 3.1 -0.4 -1.9
H 2.0 0.7 -2.7
H 2.3 -0.6 -4.6
H -0.8 0.3 -1.2
H -1.9 2.3 0.6
H -0.2 2.4 -0.0
H -1.6 2.5 -1.1

Bond lengths, start to saddle to product (Å; atoms in order): O5–C6 1.36, 2.05, 2.93; N7–H18 1.02, 1.28, 2.86; C3–H18 2.81, 1.49, 1.10


C=C([O-])Cc1ccc(N)cc1 → C=C(O)[CH-]c1ccc(N)cc1 ([1,3] hydrogen shift)

Reactant (Å):
C -0.3 -3.6 0.6
C 0.6 -2.6 0.7
O 1.8 -2.6 0.2
C 0.2 -1.3 1.4
C 0.1 -0.1 0.5
C 0.6 -0.1 -0.7
C 0.5 1.1 -1.5
C -0.2 2.2 -1.1
N -0.4 3.3 -1.9
C -0.8 2.1 0.2
C -0.6 1.0 1.0
H -0.1 -4.5 0.0
H -1.3 -3.5 1.0
H 1.0 -1.1 2.2
H -0.7 -1.5 2.0
H 1.2 -0.9 -1.1
H 0.9 1.1 -2.5
H 0.3 3.4 -2.6
H -0.4 4.2 -1.3
H -1.3 3.0 0.6
H -1.0 1.0 2.0

Transition state (Å), 174 kJ/mol above it:
C -0.1 -3.5 0.1
C 0.7 -2.6 0.8
O 2.0 -2.7 1.0
C 0.4 -1.3 1.4
C 0.0 -0.2 0.6
C 0.4 -0.1 -0.7
C 0.2 1.1 -1.5
C -0.4 2.2 -1.0
N -0.7 3.3 -1.8
C -0.8 2.1 0.4
C -0.6 1.0 1.1
H 0.3 -4.4 -0.3
H -1.2 -3.3 0.0
H 1.8 -1.7 1.6
H -0.3 -1.4 2.3
H 0.9 -0.9 -1.2
H 0.5 1.1 -2.5
H 0.0 3.4 -2.5
H -0.7 4.2 -1.2
H -1.4 3.0 0.8
H -1.0 1.0 2.1

Product (Å), at 74 kJ/mol:
C -0.0 -3.9 1.1
C 0.3 -2.7 0.8
O 1.6 -2.5 0.1
C -0.4 -1.5 1.0
C -0.3 -0.2 0.3
C 0.5 0.0 -0.9
C 0.5 1.3 -1.4
C -0.1 2.4 -0.9
N -0.1 3.7 -1.4
C -0.9 2.2 0.2
C -1.0 0.9 0.8
H 0.7 -4.7 1.0
H -1.0 -4.1 1.6
H 1.8 -1.6 0.1
H -1.2 -1.5 1.7
H 0.9 -0.8 -1.4
H 1.1 1.5 -2.3
H 0.4 3.7 -2.4
H 0.5 4.3 -0.9
H -1.5 3.0 0.7
H -1.6 0.8 1.7

Bond lengths, start to saddle to product (Å; atoms in order): C4–H14 1.10, 1.46, 2.35; O3–H14 2.59, 1.25, 0.96


C/C=C/C(=S)CN → C/C=C/C1(S)CN1

Reactant (Å):
C -2.9 0.1 0.3
C -1.6 -0.6 -0.1
C -0.4 0.0 -0.2
C 0.8 -0.6 -0.7
S 0.9 -2.1 -1.2
C 2.0 0.2 -0.6
N 2.3 0.6 0.8
H -3.6 0.1 -0.4
H -2.7 1.2 0.6
H -3.3 -0.4 1.2
H -1.7 -1.6 -0.5
H -0.3 1.1 0.2
H 2.9 -0.3 -1.0
H 1.8 1.2 -1.1
H 3.0 1.3 0.9
H 2.5 -0.2 1.4

Transition state (Å), 193 kJ/mol above it:
C -2.8 0.2 0.1
C -1.5 -0.4 -0.0
C -0.3 0.3 -0.1
C 1.0 -0.4 -0.3
S 1.2 -2.1 -0.4
C 2.2 0.4 -0.7
N 2.1 -0.0 0.7
H -3.5 0.0 -0.7
H -2.7 1.3 0.2
H -3.3 -0.1 1.0
H -1.4 -1.5 -0.1
H -0.3 1.4 -0.0
H 2.9 -0.1 -1.3
H 2.0 1.5 -0.8
H 2.0 0.7 1.4
H 2.3 -1.3 0.7

Product (Å), at 71 kJ/mol:
C -2.8 0.2 0.1
C -1.4 -0.4 0.0
C -0.3 0.3 -0.0
C 1.1 -0.3 -0.1
S 1.2 -2.1 -0.4
C 2.1 0.6 -0.7
N 2.1 0.2 0.7
H -3.4 -0.0 -0.7
H -2.7 1.3 0.2
H -3.3 -0.1 1.0
H -1.4 -1.5 -0.0
H -0.3 1.4 -0.0
H 3.0 0.1 -1.2
H 1.9 1.6 -1.0
H 1.7 1.0 1.3
H 2.2 -2.2 0.4

Changing bonds at start, saddle and product (Å; atoms numbered as listed): N7–H16 1.01, 1.28, 2.49; C4–N7 2.42, 1.53, 1.47; S5–H16 3.64, 1.69, 1.34